Computed reactions and barriers (gas phase, electronic energies; relative to separate molecules; ±4 kJ/mol)

C[C:1]1=[CH:2]NSC1=O.O/[N:3]=C1/NO[PH:4]1 → C[C@H:1]1C(=O)SN[C@@H:2]1[N:3](O)C1=[P:4]ON1 (addition): broken P4–H5; formed C1–H5, C2–N3; Ea = 132 kJ/mol   ΔE = -9 kJ/mol

C[C:1]1=[CH:2]NSC1=O.O/[N:3]=C1\PO[NH:4]1 → C[C:1]1([N:3](O)C2=[N:4]OP2)C(=O)SN[CH2:2]1 (addition): broken N4–H5; formed C1–N3, C2–H5; Ea = 141 kJ/mol   ΔE = -44 kJ/mol

C[C:1]1=[CH:2]NSC1=O.N(/[OH:3])=[C:4]1\NOP1 → C[C@@H:1]1C(=O)SN[C@H:2]1[C@:4]1(N=[O:3])NOP1 (addition): broken O3–H5; formed C1–H5, C2–C4; Ea = 159 kJ/mol   ΔE = 21 kJ/mol

O/[N:3]=[C:4]1/NOP1.O=C1SN[CH:2]=C1[CH3:1] → O=C1SN[C@H:2]([C@@:4]2([NH:3]O)NOP2)C1=[CH2:1] (addition): broken C1–H5; formed C2–C4, H5–N3; Ea = 174 kJ/mol   ΔE = 10 kJ/mol